Calculated reactions (gas phase, electronic energies; relative to separate molecules)

Start: C=[N+](C)[O-].CS(=O)(=O)/C=C/C=O
* CN1C[C@H](S(C)(=O)=O)[C@@H](C=O)O1, barrier -0.5 ± 0.8 kcal/mol
* CN1COC(/C=C/S(C)(=O)=O)O1, barrier 4.5 ± 0.8 kcal/mol
* C=NC.COS(=O)(=O)/C=C/C=O, barrier 76.3 ± 0.8 kcal/mol


Start: CC/C=C/C=O.O=[O+][O-]
* CC[C@H]1OOO[C@@H]1C=O, barrier 3.7 ± 0.5 kcal/mol
* CC/C=C/C(=O)OOO, barrier 14.8 ± 2.0 kcal/mol
* CC(/C=C/C=O)OOO, barrier 20.5 ± 2.0 kcal/mol
* O=C/C=C/CCOOO, barrier 27.3 ± 2.0 kcal/mol